Computed activation energies (gas phase, electronic energies; relative to separate molecules; ±0.04 eV)

From CNC=C(O)O.C[C-]1[S+]2NC12Br
  C/N=C\C(O)(O)[C@]1(Br)NS[C@H]1C   activation energy 1.58 eV
  C/N=C\C(O)(O)[C@]1(C)SN[C@H]1Br   activation energy 2.03 eV